Lowest calculated barriers found (electronic energies, gas phase; relative to separate molecules; products apart, ions in contact; closed-shell steps only; machine-learned potential)

reaction, barrier, reaction energy (kcal/mol)
C=CCC(N)=O.[CH2-][S+](C)C -> C=C/C=C(\N)[O-].C[S+](C)C | 16 ± 1 | +7 ± 1
O=CCC(O)(O)C(F)(F)F -> O.O=CCC(=O)C(F)(F)F | 47 ± 1 | +18 ± 1
O=CCC(O)(O)C(F)(F)F -> O[C@@H]1C[C@@](O)(C(F)(F)F)O1 | 56 ± 1 | +11 ± 1
O=CCC(O)(O)C(F)(F)F -> O.O=C/C=C(\O)C(F)(F)F | 58 ± 1 | +12 ± 1
O=CCC(O)(O)C(F)(F)F -> O/C=C/C(O)(O)C(F)(F)F | 72 ± 1 | +10 ± 1
O=CCC(O)(O)C(F)(F)F -> OC1(O)CC(F)OC1(F)F | 82 ± 1 | -2 ± 1
NC1(F)CCCCN1OCO -> F.N=C1CCCCN1OCO | 30 ± 1 | +12 ± 1
N=CC1(O)C=CC1=O -> N=C/C(O)=C\C=C=O | 15 ± 1 | -8 ± 1
N=CC1(O)C=CC1=O -> N=C/C(O)=C/C=C=O | 40 ± 1 | -7 ± 1
N=CC1(O)C=CC1=O -> O=C=CC1NC=C1O | 49 ± 1 | +20 ± 1
N=CC1(O)C=CC1=O -> N=C[C@@]12O[C@@H]1C=C2O | 58 ± 1 | +39 ± 1
N=CC1(O)C=CC1=O -> [NH+]#CC1(O)CC=C1[O-] | 76 ± 2 | +60 ± 2
N=CC1(O)C=CC1=O -> N=C[C@@]12O[C@@H]1CC2=O | 81 ± 1 | +17 ± 1
NO[C@@]1(F)C(F)=C(N)C[C@@H]1O -> N.N/C(CC=O)=C(\F)C(=O)F | 49 ± 2 | -34 ± 1
NO[C@@]1(F)C(F)=C(N)C[C@@H]1O -> NO[C@]1(F)[C@@H]2C[C@@](N)(O2)[C@@H]1F | 59 ± 1 | +18 ± 1
NO[C@@]1(F)C(F)=C(N)C[C@@H]1O -> N=O.N[C@@H]1C[C@H](O)C(F)=C1F | 63 ± 1 | +44 ± 1
NO[C@@]1(F)C(F)=C(N)C[C@@H]1O -> NO/C(F)=C(/F)C(N)CC=O | 83 ± 1 | +25 ± 1
NO[C@@]1(F)C(F)=C(N)C[C@@H]1O -> NO[C@]1(F)[C@@H]2C[C@H](N)[C@@]1(F)O2 | 92 ± 1 | +22 ± 1
NO[C@@]1(F)C(F)=C(N)C[C@@H]1O -> C/C(N)=C(/F)C(F)(C=O)ON | 93 ± 1 | +17 ± 1
CSCCS.N/N=C(\O)CF -> CSCCS.NNC(=O)CF | 31 ± 1 | -11 ± 1
CCCC(O)O -> CCCC=O.O | 47 ± 1 | +10 ± 1
CCCC(O)O -> CC/C=C\O.O | 71 ± 1 | +19 ± 1
CCCC(O)O -> CC/C=C/O.O | 71 ± 1 | +19 ± 1
CCCC(O)O -> CCCC(=O)O.[H][H] | 80 ± 1 | +8 ± 1
CCCC(O)O -> CCC.O=CO | 83 ± 1 | +1 ± 1
C#CCONC.NC#CC(=O)S -> CNOC/C=C/C(=C=N)C(=O)S | 24 ± 1 | -56 ± 1
OC(O)(CCF)C(F)F -> O.O=C(CCF)C(F)F | 50 ± 1 | +13 ± 1
OC(O)(CCF)C(F)F -> C=CC(O)(O)C(F)F.F | 63 ± 1 | +15 ± 1
OC(O)(CCF)C(F)F -> O.O/C(=C\CF)C(F)F | 72 ± 1 | +20 ± 1
OC(O)(CCF)C(F)F -> F.O=C(O)C(F)CCF | 74 ± 1 | -3 ± 1
OC(O)(CCF)C(F)F -> O.OC(CCF)=C(F)F | 85 ± 1 | +28 ± 1
OC(O)(CCF)C(F)F -> CCF.O=C(O)C(F)F | 85 ± 1 | +7 ± 1
OC(O)(CCF)C(F)F -> F.OC1(O)CCC1(F)F | 99 ± 1 | +12 ± 1
C=C(/N=C/O)C1CCSSS1 -> C=C(NC=O)C1CCSSS1 | 42 ± 1 | -10 ± 1
C=C(/N=C/O)C1CCSSS1 -> OC/N=C1/CC12CCSSS2 | 71 ± 1 | +32 ± 1
C=CC(=C)CC=C=O -> O=C=CCC1=CCC1 | 47 ± 1 | +9 ± 1
C=C(SC)/C(S)=C/C -> C/C=C1\SC1(C)SC | 36 ± 1 | +4 ± 1
C=C(SC)/C(S)=C/C -> CSC1=C(S)C(C)C1 | 37 ± 1 | +5 ± 1
C=C(SC)/C(S)=C/C -> C=C([SH+]C)/C([S-])=C/C | 45 ± 1 | +44 ± 1
C=C(SC)/C(S)=C/C -> C=C=C(S)CC.C=S | 54 ± 1 | +43 ± 1